Calculated reaction path (gas phase, electronic energies; ±0.02 eV)

FC(F)C1CCN1 → C=C.N=CC(F)F (retro-[2+2] cycloaddition)

Reactant (Å):
C -0.51 0.95 0.08
C 0.20 0.93 -1.29
N 0.50 -0.53 -1.15
C -0.38 -0.59 0.05
C 0.22 -1.25 1.25
F -0.61 -1.11 2.31
F 1.40 -0.66 1.59
H 0.09 1.40 0.86
H -1.52 1.34 0.11
H 1.08 1.56 -1.38
H -0.46 1.10 -2.13
H 1.46 -0.65 -0.87
H -1.31 -1.10 -0.18
H 0.43 -2.31 1.10

Transition state (Å), 2.45 eV above it:
C -0.39 1.80 -0.01
C -0.07 0.97 -1.20
N 0.59 -0.24 -0.72
C -0.28 -0.86 0.16
C 0.27 -1.86 1.10
F -0.64 -2.12 2.07
F 1.39 -1.36 1.69
H 0.22 1.66 0.87
H -0.85 2.77 -0.13
H 0.58 1.49 -1.92
H -0.96 0.66 -1.75
H 1.48 -0.04 -0.28
H -1.31 -0.98 -0.17
H 0.55 -2.81 0.64

Product (Å), at +0.58 eV:
C -0.62 2.37 -0.53
C -0.45 2.04 -1.80
N 0.27 -1.07 -0.60
C -0.02 -1.91 0.31
C 0.71 -2.06 1.62
F -0.18 -1.96 2.64
F 1.62 -1.07 1.77
H -0.73 1.61 0.24
H -0.67 3.40 -0.21
H -0.36 2.80 -2.57
H -0.41 1.01 -2.11
H 1.06 -0.50 -0.31
H -0.86 -2.59 0.17
H 1.22 -3.01 1.72

Changing bonds at start, saddle and product (Å; atoms numbered as listed): C1–C4 1.54, 2.66, 4.40; C2–N3 1.50, 1.46, 3.42


CO[C@@H]1OCN[C@H]1F → COC1C=NCO1.F (loss of hydrogen fluoride)

Reactant (Å):
C 0.99 1.11 1.99
O -0.15 0.80 1.20
C -0.01 -0.41 0.53
O 0.96 -0.37 -0.49
C 0.34 -0.06 -1.72
N -1.09 0.01 -1.42
C -1.30 -0.70 -0.22
F -1.38 -2.09 -0.41
H 1.17 0.33 2.73
H 0.77 2.04 2.50
H 1.87 1.23 1.36
H 0.27 -1.21 1.21
H 0.59 -0.85 -2.44
H 0.69 0.90 -2.09
H -1.70 -0.26 -2.17
H -2.20 -0.40 0.30

Transition state (Å), 1.95 eV above it:
C 1.12 1.07 2.14
O -0.01 0.90 1.29
C 0.06 -0.26 0.54
O 1.01 -0.20 -0.50
C 0.37 -0.02 -1.74
N -1.05 -0.14 -1.43
C -1.25 -0.39 -0.19
F -2.22 -2.13 -1.11
H 1.22 0.22 2.82
H 0.95 1.97 2.71
H 2.03 1.17 1.55
H 0.29 -1.12 1.17
H 0.66 -0.81 -2.43
H 0.59 0.96 -2.16
H -1.75 -0.63 -2.01
H -2.22 -0.54 0.23

Product (Å), at -0.09 eV:
C 1.19 1.23 2.16
O 0.05 0.88 1.38
C 0.18 -0.36 0.77
O 1.12 -0.39 -0.28
C 0.40 -0.28 -1.50
N -0.99 -0.56 -1.21
C -1.11 -0.63 0.05
F -2.90 -0.85 -3.05
H 1.37 0.47 2.92
H 0.97 2.18 2.63
H 2.07 1.33 1.53
H 0.48 -1.11 1.50
H 0.80 -1.02 -2.20
H 0.48 0.72 -1.93
H -2.23 -0.74 -2.41
H -2.06 -0.80 0.54

Bond lengths, start to saddle to product (Å; atoms in order): N6–H15 1.01, 1.04, 1.73; C7–F8 1.41, 2.19, 3.59; F8–H15 2.56, 1.81, 0.94